Computed barriers for different R in [R][SiH2]Cl with imidazole (addition) (gas phase, no zero-point energy; relative to separate molecules; lowest routes found; ±0.7 kcal/mol)

R = chloro: Cl[SiH2]Cl.c1c[nH]cn1 → Cl[SiH](Cl)C1C=NCN1

barrier, kcal/mol
NC(=O)[SiH2]Cl.c1c[nH]cn1 → NC(=O)[Si@H](Cl)[C@H]1C=NCN1: 32
Cl[SiH2]c1cccs1.c1c[nH]cn1 → Cl[Si@H](c1cccs1)[C@@H]1C=NCN1: 35
Cl[SiH2]C1CC1.c1c[nH]cn1 → Cl[Si@H](C1CC1)[C@@H]1C=NCN1: 36
C=C[SiH2]Cl.c1c[nH]cn1 → C=C[Si@H](Cl)[C@H]1C=NCN1: 37
CC(=O)O[SiH2]Cl.c1c[nH]cn1 → CC(=O)O[Si@H](Cl)[C@H]1C=NCN1: 37
[SiH3]Cl.c1c[nH]cn1 → Cl[SiH2]C1C=NCN1: 37
O=C(O)C[SiH2]Cl.c1c[nH]cn1 → O=C(O)C[Si@H](Cl)[C@H]1C=NCN1: 39
Cl[SiH2]Cl.c1c[nH]cn1 → Cl[SiH](Cl)C1C=NCN1: 35
C#CC[SiH2]Cl.c1c[nH]cn1 → C#CC[Si@H](Cl)[C@H]1C=NCN1: 39